[3+2] cycloaddition, calculated reaction energy and barrier (gas phase, no zero-point energy; relative to separate molecules; from a machine-learned potential)

reaction energy, barrier in kcal/mol
C#[N+][O-].C=C(C)CBr>>CC1(CBr)C=NOC1  -42.5 ± 0.6  16.8 ± 0.6
C#[N+][O-].N#CCCBr>>BrCCc1ncno1  -53.9 ± 0.6  13.9 ± 0.6
C=CCBr.O=[O+][O-]>>BrCC1COOO1  -56.9 ± 1.8  3.2 ± 1.8
C=[O+][O-].Clc1ccc(CBr)cc1>>ClC1=C[C@@H]2COO[C@]2(CBr)C=C1  -34.2 ± 0.8  5.4 ± 0.8
C=[O+][O-].Clc1ccc(CBr)cc1>>ClC1=CC=C(CBr)[C@@H]2COO[C@H]12  -33.6 ± 0.8  7.0 ± 0.9
C#[N+][O-].CC(=O)CCBr>>CC1(CCBr)OC=NO1  -35.2 ± 0.6  16.0 ± 0.6
C=CCCBr.O=[N+]([O-])O>>ON1OCC(CCBr)O1  -10.8 ± 0.7  28.1 ± 0.7
C=[O+][O-].Clc1ccc(CBr)cc1>>Cl[C@@]12C=CC(CBr)=C[C@@H]1OOC2  -33.1 ± 0.8  8.9 ± 0.8
BrCc1ccccc1.C=[N+](C)[O-]>>CN1C[C@@H]2C=CC=C(CBr)[C@@H]2O1  0.6 ± 0.9  23.3 ± 0.9
C=[O+][O-].Clc1ccc(CBr)cc1>>ClC1=CC=C(CBr)[C@@H]2OOC[C@H]12  -35.7 ± 0.8  7.6 ± 0.8
C#[N+][O-].O=C(O)CBr>>OC1(CBr)OC=NO1  -26.4 ± 0.6  20.0 ± 0.6
C#CCBr.C=[O+][O-]>>BrCC1=CCOO1  -79.8 ± 0.5  -1.1 ± 0.5